[R]CC(=O)OC(C)=O with phosphine (addition): computed barriers against R (gas phase, electronic energies; relative to separate molecules; closed-shell steps only; lowest routes found; from a machine-learned potential, ±0.8 kcal/mol)

R = methylthio: CSCC(=O)OC(C)=O.P → CSCC(=O)OC(C)OP

R,barrier relative to R = H / kcal/mol,reaction energy / kcal/mol
isopropyl,-1.1,-13.1
methoxy,-0.5,-11.4
H,0.0,-12.9
ethyl,0.0,-12.8
4-pyridyl,+0.2,-14.1
difluoromethyl,+0.3,-11.8
dihydroxyboryl,+0.9,-13.3
dimethylamino,+1.7,-9.9
methylthio,+2.1,-11.3
acetamido,+4.4,-13.6
acetyl,+8.1,-11.7
(R = H: 66.1 kcal/mol)